Easiest reactions found, calculated (gas phase, no zero-point energy; reactants and products apart; closed-shell steps only)

Reactions of C=C/C(F)=C(\OPC)C(=C)C
1. C=C(C)C(=O)/C(F)=C\CPC; Ea = 39.5 ± 0.8 kcal/mol; energy change -3.6 ± 0.8 kcal/mol
2. C=C/C(F)=C1\OP(C)CC1C; Ea = 41.6 ± 0.8 kcal/mol; energy change -24.1 ± 0.8 kcal/mol
3. C=CC(F)C(=O)C(=C)C.C=P; Ea = 50.7 ± 0.8 kcal/mol; energy change 30.5 ± 0.8 kcal/mol
4. C=C1CC1(OPC)/C(F)=C/C; Ea = 93.9 ± 0.8 kcal/mol; energy change 22.7 ± 0.8 kcal/mol

* * *

Reactions of CCCCSC(=O)OC
1. C=CCC.COC(O)=S; Ea = 57.6 ± 0.6 kcal/mol; energy change 31.0 ± 0.6 kcal/mol
2. C=CCC.COC(=O)S; Ea = 73.2 ± 0.6 kcal/mol; energy change 25.7 ± 0.6 kcal/mol
3. CO[C@@]1(O)SCC[C@@H]1C; Ea = 90.3 ± 0.6 kcal/mol; energy change 8.9 ± 0.6 kcal/mol
4. C=O.CCCCS[C]O; Ea = 98.5 ± 0.6 kcal/mol; energy change 74.9 ± 0.6 kcal/mol

* * *

Reactions of C=CN(C)C.CC(=O)OCS(=O)(=O)Cl
1. C=C(OCS(=O)(=O)Cl)OC(C)N(C)C; Ea = 30.3 ± 1.0 kcal/mol; energy change 9.1 ± 1.0 kcal/mol

* * *

Reactions of CC[C@@H]1O[C@@H](C)CC(C)=C1C
1. CC/C=C(\C)C(C)CC(C)=O; Ea = 70.3 ± 0.4 kcal/mol; energy change 1.2 ± 0.4 kcal/mol